Isomers, calculated energies in kcal/mol (gas phase, electronic energies; best shapes found; ±0.5 kcal/mol)

| isomer | energy |
|---|---|
| C/C(N)=N/NCO | 0 |
| CC1(N)NNCO1 | 3 |
| C=C(N)NNCO | 18 |

| isomer | energy |
|---|---|
| C=C=C(CCCC)NC | 0 |
| C=C[C-](CCCC)[NH+]=C | 7 |
| C=[C-]/C(=C\CCC)[NH2+]C | 54 |

| isomer | energy |
|---|---|
| O=C(F)C#CC12CN1C2 | 0 |
| C=NC(=C)C(=O)C#CF | 6 |
| O=C1/C(=C\F)C12C=NC2 | 14 |
| O=C(C#CF)C12CN1C2 | 29 |

| isomer | energy |
|---|---|
| C/C=C\C(=O)NC | 0 |
| C=NC(O)/C=C\C | 29 |
| C/C=C\C1ON1C | 68 |

| isomer | energy |
|---|---|
| CC#CCC(C)COC | 0 |
| CC#CC(C)CCOC | 0 |
| CC#CCCCCOC | 2 |
| C/C=C1/CC1CCOC | 9 |

| isomer | energy |
|---|---|
| C[C@H]1C[C@@H](CO)CC1=O | 0 |
| C[C@]1(O)C[C@H]2CO[C@@H]1C2 | 6 |
| CC1=C[C@@H](CO)C[C@H]1O | 11 |
| C[C@@]1(O)C=C[C@H](CO)C1 | 12 |
| C=C1C[C@@H](CO)C[C@H]1O | 17 |
| C[C@]12C[C@@H](CO)C[C@H]1O2 | 19 |